Calculated reactions, lowest barriers found (gas phase, electronic energies; relative to the pair in contact; products in contact; ±3 kJ/mol)

reaction, barrier, reaction energy (kJ/mol)
COC(=O)CS(=O)(=O)Cl.C[S-] -> CO/C([O-])=C/S(=O)(=O)Cl.CS | 6 | -68
COc1ccc(CS(=O)(=O)Cl)cc1.C[S-] -> COc1ccc(CS(=O)(=O)SC)cc1.[Cl-] | 32 | -109
C=[O+]C.CC#CCS(=O)(=O)Cl -> C=O.CC#CCS(=O)(Cl)=[O+]C | 103 | 43
C=[O+]C.O=S(=O)(Cl)CO -> C=O.C[O+]=S(=O)(Cl)CO | 87 | 39
C=[O+]C.O=S(=O)(Cl)CO -> C=O.C[OH+]CS(=O)(=O)Cl | 102 | 69
C=[O+]C.O=S(=O)(Cl)CO -> C[OH+]CC(O)S(=O)(=O)Cl | 269 | -58
C=[O+]C.CC(=O)CS(=O)(=O)Cl -> C/[O+]=C(/C)CS(=O)(=O)Cl.C=O | 109 | 36
C=[O+]C.CC(=O)CS(=O)(=O)Cl -> C/[O+]=C(\C)CS(=O)(=O)Cl.C=O | 237 | 33
C=[O+]C.CC(=O)CS(=O)(=O)Cl -> C=O.C[O+]=S(=O)(Cl)CC(C)=O | 237 | 50
C=[O+]C.COC(=O)CS(=O)(=O)Cl -> C=O.COC(=O)CS(=O)(Cl)=[O+]C | 227 | 73
C=[O+]C.COC(=O)CS(=O)(=O)Cl -> C=O.CO/C(CS(=O)(=O)Cl)=[O+]\C | 233 | 33
C=[O+]C.COC(=O)CS(=O)(=O)Cl -> C.C/[O+]=C(\O)CS(=O)(=O)Cl.[C-]#[O+] | 305 | -22